Isomers, calculated energies in kcal/mol (gas phase, no zero-point energy; best shapes found; machine-learned potential, ±0.6 kcal/mol)

COC(=C=O)C(=O)C=S < COC1=C(C=S)OC1=O < COC1=C2OC2SC1=O
0, 5, 32

---

C[C@H]1NCN(O)[C@H](C)[C@H]1Cl < C=C[C@@H](Cl)[C@@H](C)NCNO < CN[C@H](C)[C@H](Cl)[C@@H](C)N=O
0, 23, 24

---

C[C@]1(F)C=N[C@H](Br)S1 < F[C@H]1C=N[C@H](Br)SC1 < FC(/C=N\C=S)CBr < FC1[CH-][S+](Br)C=NC1
0, 7, 18, 31

---

C=C1CCC(Br)C(=O)C1 < CC1=CC(O)=C(Br)CC1 ≈ C=C1C=C(O)C(Br)CC1 < OC1=CCCC(CBr)=C1 < C=C(C=C=O)CCCBr
0, 2, 2, 5, 20

---

ClC1=C(Br)SCC1 < ClC1(Br)C=CCS1 < C/C=C(/Cl)C(=S)Br ≈ Cl/C(Br)=C1\CCS1 < C=CC(Cl)C(=S)Br < ClC1=C[S+](Br)[CH-]C1 < C=[S+][C-](Br)C(=C)Cl
0, 3, 15, 15, 17, 22, 47

---

CCOCNC(=N)CC=O < C=C(/N=C\O)NCOCC < C=C(/N=C/O)NCOCC < CCOCN=C=NC(C)O ≈ CCOCNC1=NC(O)C1 ≈ CCOC/N=C1\CC(O)N1
0, 6, 7, 11, 11, 11

---

CCC1CB(O)OC1=O < CCC1(C)OBOC1=O < C=C(CC)C(=O)OBO < CCC1=C(OBO)OC1 < CC1C/C1=C(/O)OBO < C/C=C1/CC1(O)OBO
0, 15, 23, 64, 66, 71

---

CN(N)C1=C=CCOC=C1 < CN(N)C1=C=COCC=C1 < C=CC1=C(C=O)C1N(C)N < NN1C[C@H]2OCCC3=C2[C@@H]31 < CN(N)C1C2=CCOC=C21
0, 1, 6, 17, 25

---

CCOC1(C)CNSNC1 < CCOC1(C)CN[NH+]([S-])C1 < C=NSNC[C-](C)[OH+]CC
0, 30, 86

---

C[C@H]1OC[C@@](C)(O)C[C@H]1Cl < C[C@H](Cl)[C@@H]1C[C@](C)(O)CO1 < C[C@@]1(O)CO[C@H](CCCl)C1 < C/C(Cl)=C\CC(C)(O)CO < C[C@H](Cl)/C=C/[C@](C)(O)CO
0, 3, 7, 14, 15